Computed reactant, transition state and product (gas phase, no zero-point energy; from a machine-learned potential, ±1.8 kJ/mol)

O/N=C1\CC1S → C/C(=C/S)N=O

Start (Å)
O -2.51 -0.90 0.20
N -1.37 -0.61 0.94
C -0.36 -0.32 0.25
C 0.30 -0.11 -1.04
C 1.04 0.07 0.31
S 1.46 1.74 0.78
H -2.27 -0.79 -0.74
H 0.57 -0.97 -1.63
H 0.08 0.79 -1.59
H 1.77 -0.69 0.56
H 0.97 1.68 2.02

Saddle point (Å), 162 kJ/mol above the start
O -2.15 -0.51 0.44
N -1.01 -0.20 1.02
C -0.02 -0.18 0.12
C -0.36 -0.58 -1.26
C 1.24 0.29 0.44
S 1.59 1.50 1.59
H -1.77 -0.70 -0.60
H 0.09 -1.50 -1.63
H -0.37 0.22 -1.99
H 2.09 -0.04 -0.15
H 0.34 1.58 2.07

Product (Å), -75 kJ/mol from the start
O -2.27 0.14 0.49
N -1.14 0.37 0.91
C -0.10 0.00 0.04
C -0.43 -0.61 -1.29
C 1.15 0.24 0.48
S 1.65 0.93 1.98
H -1.01 -1.52 -1.15
H 0.48 -0.83 -1.84
H -1.05 0.07 -1.87
H 1.99 -0.03 -0.16
H 0.42 1.12 2.46

Bond lengths, start to saddle to product (Å; atoms in order): O1–H7 0.97, 1.13, 2.66; C4–C5 1.55, 2.50, 2.52; C4–H7 2.68, 1.56, 1.09


C[C@@H]1N2C[C@]12N → C/C=N\C[C]N

Start (Å)
C -0.75 -1.70 0.09
C -0.78 -0.19 0.10
N -0.30 0.62 -1.07
C 1.14 0.28 -0.89
C 0.37 0.69 0.28
N 0.55 1.78 1.14
H 0.21 -2.10 -0.22
H -1.51 -2.07 -0.60
H -0.98 -2.08 1.08
H -1.71 0.22 0.47
H 1.80 1.02 -1.33
H 1.47 -0.74 -1.02
H 1.10 2.51 0.70
H -0.33 2.16 1.43

Saddle point (Å), 128 kJ/mol above the start
C -0.90 -1.65 -0.03
C -1.02 -0.17 -0.25
N -0.28 0.62 -1.03
C 1.11 0.31 -0.77
C 0.65 0.52 0.65
N 0.79 1.76 1.15
H 0.12 -2.02 -0.17
H -1.56 -2.16 -0.73
H -1.22 -1.90 0.98
H -2.01 0.22 -0.03
H 1.77 1.06 -1.20
H 1.46 -0.70 -1.00
H 1.05 2.54 0.57
H 0.33 1.98 2.01

Product (Å), +41 kJ/mol from the start
C -1.12 -1.64 -0.09
C -1.37 -0.28 -0.65
N -0.55 0.66 -0.90
C 0.87 0.45 -0.60
C 1.01 0.49 0.91
N 1.38 1.68 1.29
H -0.06 -1.89 -0.04
H -1.64 -2.39 -0.68
H -1.51 -1.69 0.93
H -2.41 -0.05 -0.88
H 1.43 1.25 -1.10
H 1.23 -0.51 -0.97
H 1.57 2.45 0.65
H 1.47 1.89 2.27

Changing bonds at start, saddle and product (Å; atoms numbered as listed): C2–C5 1.46, 2.01, 2.95; N3–C5 1.51, 1.93, 2.39